Isomers, calculated energies in kcal/mol (gas phase, electronic energies; best shapes found; ±0.6 kcal/mol)

isomer,energy
CC1=C(N)OCC1=O,0.0
COC(=N)C(C)=C=O,23.1
CC(=C=O)C(=N)CO,24.3
CC(=C=O)C1(N)CO1,43.4
CC#COCC(N)=O,43.7

isomer,energy
C/C(=C/Cl)CCO,0.0
C/C=C(/Cl)CCO,0.8
CC1(CCl)CCO1,6.1
C[C@@]1(CCl)C[C@H]1O,6.2